Computed reactions, easiest found (gas phase, electronic energies)

reaction, barrier, reaction energy (kJ/mol)
C=C=C(C1CO1)N(O)CF >> C=C(O)/C(=N\CF)C1CO1  209 ± 3  -213 ± 3
C=C=C(C1CO1)N(O)CF >> C=C/C(=C\C=O)N(O)CF  216 ± 9  -167 ± 3
C=C=C(C1CO1)N(O)CF >> C#C/C(=C\CO)N(O)CF  229 ± 4  -53 ± 3
C=C=C(C1CO1)N(O)CF >> CC1=C(C2CO2)N(CF)O1  252 ± 3  -34 ± 3